Calculated reactions, lowest barriers found (gas phase, no zero-point energy; reactants and products apart; closed-shell steps only; machine-learned potential)

From C=CCC#N.NN

| product | barrier (kJ/mol) | reaction energy (kJ/mol) | kind |
|---|---|---|---|
| CC(CC#N)NN | 211 ± 2 | -104 ± 2 | addition |
| N#CCCCNN | 221 ± 2 | -88 ± 2 | addition |

From B[C@H](C)[C@@](C)(O)CO

| product | barrier (kJ/mol) | reaction energy (kJ/mol) | kind |
|---|---|---|---|
| CBCC(C)(O)CO | 168 ± 2 | -62 ± 2 |  |

From C=N[C@H]1[C@@H](C)CS[C@@H]1C

| product | barrier (kJ/mol) | reaction energy (kJ/mol) | kind |
|---|---|---|---|
| C=CSCC(C)/C=N/C | 239 ± 3 | 82 ± 3 |  |

From C=C(Cl)C1CO1

| product | barrier (kJ/mol) | reaction energy (kJ/mol) | kind |
|---|---|---|---|
| C=C(Cl)CC=O | 220 ± 9 | -89 ± 2 |  |
| C=[O+][CH-]C(=C)Cl | 234 ± 2 | 167 ± 2 | ring opening |
| C=C(Cl)C(C)=O | 263 ± 9 | -116 ± 2 |  |
| C/C(Cl)=C\C=O | 274 ± 9 | -109 ± 2 |  |
| C=C1OCC1Cl | 294 ± 2 | -18 ± 2 |  |
| C#CC1CO1.Cl | 313 ± 2 | 140 ± 2 | loss of hydrogen chloride |
| C=C=C1CO1.Cl | 360 ± 2 | 174 ± 2 | loss of hydrogen chloride |